[R]C(O)CC(C)(C)C (loss of acetaldehyde): calculated barriers for 7 substituents R (electronic energies, gas phase; products apart; closed-shell steps only; lowest routes found)

R = methyl: CC(O)CC(C)(C)C → CC(C)(C)C.CC=O

barrier, reaction energy (eV)
R = dimethylamino, 3.21 ± 0.03, -0.25 ± 0.03
R = isopropyl, 3.77 ± 0.02, 0.46 ± 0.02
R = methyl, 3.78 ± 0.01, 0.48 ± 0.01
R = allyl, 3.86 ± 0.02, 0.60 ± 0.02
R = fluoromethyl, 3.88 ± 0.03, 0.72 ± 0.03
R = H, 3.95 ± 0.01, 0.71 ± 0.01
R = propargyl, 3.97 ± 0.02, 0.65 ± 0.02